Computed barriers and reaction energies (gas phase, no zero-point energy; relative to separate molecules; from a machine-learned potential, ±0.8 kcal/mol)

NC/[C:3](O)=C\[SH:4].SCCS[CH:2]=[CH2:1] → NC[C@:3](O)(C=[S:4])[C@@H:2](SCCS)[CH3:1] (addition): broken S4-H5; formed C1-H5, C2-C3; barrier 19.6 kcal/mol, ΔE = -21.8 kcal/mol

N[CH2:3]/C(O)=[CH:4]\S.SCCS[CH:2]=[CH2:1] → N/[CH:3]=C(\O)[CH:4](S)[CH2:1][CH2:2]SCCS (addition): broken C3-H5; formed C1-C4, C2-H5; barrier 32.9 kcal/mol, ΔE = -26.5 kcal/mol

NC/C(O)=C\[SH:3].SCCS[CH:2]=[CH2:1] → NC/C(O)=C\[S:3][CH2:1][CH2:2]SCCS (addition): broken S3-H4; formed C1-S3, C2-H4; barrier 53.9 kcal/mol, ΔE = -23.4 kcal/mol

NC/C(=C\S)[OH:3].SCCS[CH:2]=[CH2:1] → NC/C(=C\S)[O:3][CH2:1][CH2:2]SCCS (addition): broken O3-H4; formed C1-O3, C2-H4; barrier 59.6 kcal/mol, ΔE = -7.7 kcal/mol

---

CC[B-:2]#[O+:3].COC1[SiH2][NH:1]1.[O+]#[C-:4] → CC[B:2]([OH:3])[C:4](=O)[N:1]1[SiH2]C1OC (two become one): broken N1-H5; formed N1-C4, H5-O3, B2-C4; barrier 13.2 kcal/mol, ΔE = -23.5 kcal/mol